Easiest reactions found, calculated (electronic energies, gas phase; reactants and products apart; closed-shell steps only)

# C=CC(CC)N(F)CO

| product | reaction energy (kcal/mol) | barrier (kcal/mol) |
|---|---|---|
| C=CC(CC)NF.C=O | 19.1 ± 0.6 | 43.9 ± 0.6 |
| C=CC(CC)/N=C/O.F | -45.6 ± 0.6 | 44.9 ± 0.6 |
| C=C/C(CC)=N\CO.F | -38.2 ± 0.6 | 47.0 ± 0.6 |
| C=CC(CC)/N=C\O.F | -43.9 ± 0.6 | 50.4 ± 0.6 |
| C/C=C/CC.O/C=N\F | 0.1 ± 0.6 | 51.4 ± 0.6 |
| CC[C@H]1[C@H](C)OCN1F | -16.2 ± 0.7 | 53.3 ± 0.7 |
| CC[C@H]1[C@@H](CF)N1CO | -34.0 ± 0.6 | 53.4 ± 0.7 |
| CCC1CCOCN1F | -15.9 ± 0.7 | 67.5 ± 0.7 |

* * *

# C=CO.Clc1ccccc1

| product | reaction energy (kcal/mol) | barrier (kcal/mol) |
|---|---|---|
| O[C@H]1C[C@@H]2C=C[C@@]1(Cl)C=C2 | 1.6 ± 0.7 | 36.2 ± 0.7 |
| O[C@H]1C[C@H]2C=C[C@@H]1C=C2Cl | 2.5 ± 0.7 | 38.9 ± 0.7 |
| O[C@H]1C[C@H]2C=C[C@@H]1C(Cl)=C2 | 2.7 ± 0.7 | 39.0 ± 0.7 |
| O[C@H]1C[C@@]2(Cl)C=C[C@@H]1C=C2 | 2.3 ± 0.7 | 39.3 ± 0.7 |
| O=CCC1CC=CC=C1Cl | 1.5 ± 0.7 | 44.9 ± 0.7 |
| O=CCC1C=CC=C(Cl)C1 | 0.9 ± 0.7 | 45.0 ± 0.7 |
| O=CCC1C=C(Cl)C=CC1 | 2.2 ± 0.7 | 46.4 ± 0.7 |
| O=CCC1(Cl)C=CC=CC1 | 2.0 ± 0.7 | 49.9 ± 0.7 |

* * *

# FC(=S)C(=S)S.N=NP1[C@H]2O[C@H]21

| product | reaction energy (kcal/mol) | barrier (kcal/mol) |
|---|---|---|
| Fc1sn(P2[C@H]3O[C@H]32)[nH]sc1S | -11.6 ± 0.9 | 7.9 ± 0.9 |

* * *

# C=C(OC(C)=O)S[C]F

| product | reaction energy (kcal/mol) | barrier (kcal/mol) |
|---|---|---|
| CC(=O)O[C@]12C[C@@]1(F)S2 | -8.9 ± 0.7 | 23.2 ± 0.7 |
| C=C1OC(=O)CC(F)S1 | -56.8 ± 0.7 | 34.7 ± 0.6 |
| C=C=O.CC(=O)S[C]F | 22.0 ± 0.6 | 57.9 ± 0.6 |
| C=C(F)SC(=C)OC=O | -32.4 ± 0.6 | 72.5 ± 0.6 |
| C=C1OC(=O)C(C)(F)S1 | -60.8 ± 0.7 | 72.6 ± 0.7 |

* * *

# O=C=C=C(SS)C1CO1

| product | reaction energy (kcal/mol) | barrier (kcal/mol) |
|---|---|---|
| O=C=CC(=S=S)C1CO1 | -13.8 ± 0.6 | 3.4 ± 0.6 |
| OC#CC(=S=S)C1CO1 | 22.1 ± 0.6 | 37.1 ± 0.6 |

* * *

# C#CC(=C)NN

| product | reaction energy (kcal/mol) | barrier (kcal/mol) |
|---|---|---|
| C#C/C(C)=N\N | -12.3 ± 0.4 | 57.5 ± 0.4 |
| CC1=C=CNN1 | 0.3 ± 0.4 | 88.7 ± 0.4 |

* * *

# CCCO/C(=N\P)NC

| product | reaction energy (kcal/mol) | barrier (kcal/mol) |
|---|---|---|
| CCCO/C(=N\C)NP | 1.5 ± 0.6 | 45.6 ± 0.6 |
| CCCO.CN=C=NP | 21.9 ± 0.6 | 53.0 ± 0.6 |
| CCCOP.CNC#N | 14.0 ± 0.6 | 58.3 ± 0.7 |
| CCC.CNC(=O)N=P | 0.8 ± 0.6 | 61.0 ± 0.6 |
| C=CC.CN/C(O)=N/P | 9.4 ± 0.6 | 67.2 ± 0.6 |

* * *

# N#Cc1ccc(CC(=O)/N=C\[SiH3])cc1

| product | reaction energy (kcal/mol) | barrier (kcal/mol) |
|---|---|---|
| N#Cc1ccc(CC2=NC[SiH2]O2)cc1 | -41.1 ± 1.0 | 27.1 ± 1.0 |
| C=C1C=CC(C#N)=C[C@H]1[C@@H]([SiH3])N=C=O | 16.8 ± 1.0 | 40.6 ± 1.0 |
| N#Cc1ccc(CC2N=C[SiH2]O2)cc1 | -32.9 ± 1.0 | 53.7 ± 1.0 |

* * *

# N#CC/C=N/C(=O)Cc1ccco1

| product | reaction energy (kcal/mol) | barrier (kcal/mol) |
|---|---|---|
| O=C(Cc1ccco1)/N=C/C1C=N1 | 41.3 ± 0.9 | 84.5 ± 2.2 |
| N#CCC/N=C1/Cc2occc2O1 | 14.8 ± 0.9 | 101.8 ± 0.9 |

* * *

# C=CN(C)C.FC(F)(F)c1ccccc1

| product | reaction energy (kcal/mol) | barrier (kcal/mol) |
|---|---|---|
| CN(C)[C@H]1C[C@@]2(C(F)(F)F)C=C[C@@H]1C=C2 | 4.7 ± 1.1 | 38.6 ± 1.1 |
| CN(C)/C=C\[C@@H]1C=C[C@@H](C(F)(F)F)C=C1 | 13.7 ± 1.1 | 61.5 ± 1.1 |

* * *

# COC(=O)c1cccc(C(F)(F)F)c1

| product | reaction energy (kcal/mol) | barrier (kcal/mol) |
|---|---|---|
| C=O.O[C]c1cccc(C(F)(F)F)c1 | 90.3 ± 1.0 | 106.2 ± 1.0 |
| O=C1OCC2C1=CCC=C2C(F)(F)F | 19.1 ± 1.0 | 108.5 ± 1.0 |

* * *

# C/N=C(\C)C1(COC)CN1

| product | reaction energy (kcal/mol) | barrier (kcal/mol) |
|---|---|---|
| C=[NH+][C-](COC)/C(C)=N/C | 10.7 ± 0.7 | 56.7 ± 2.2 |
| CN/C(C)=C(\C=N)COC | -18.8 ± 0.7 | 66.2 ± 0.8 |
| C=C(NC)C1(COC)CN1 | 1.9 ± 0.7 | 80.3 ± 0.7 |